Computed barriers and reaction energies (gas phase, electronic energies; products apart; closed-shell steps only; machine-learned potential)

reactant: [SiH3]C[PH:3][CH:2](CP)[CH3:1]
product: PC[CH:2]=[CH2:1].[SiH3]C[PH2:3]
bonds: broken C1–H4, C2–P3; formed P3–H4
barrier: 67.1 ± 0.5 kcal/mol
reaction energy: +26.3 ± 0.5 kcal/mol

reactant: CC(CP)[PH:1][CH2:2][SiH3:3]
product: CC(CP)[P:1]=[CH2:2].[SiH4:3]
bonds: broken P1–H4, C2–Si3; formed Si3–H4
barrier: 69.1 ± 0.5 kcal/mol
reaction energy: +33.2 ± 0.5 kcal/mol

reactant: C[CH:1]([CH2:2]P)[PH:3]C[SiH3]
product: C/[CH:1]=[P:3]/C[SiH3].P[CH3:2]
bonds: broken C1–C2, P3–H4; formed C2–H4
barrier: 85.4 ± 0.5 kcal/mol
reaction energy: +19.8 ± 0.5 kcal/mol

reactant: [SiH3]C[PH:3][CH:2](CP)[CH3:1]
product: [CH4:1].[SiH3]C/[P:3]=[CH:2]/CP
bonds: broken C1–C2, P3–H4; formed C1–H4
barrier: 87.4 ± 2.1 kcal/mol
reaction energy: +17.1 ± 0.5 kcal/mol

reactant: CC(CP)[PH:1][CH2:2][SiH3:3]
product: CC(CP)[PH:1][SiH2:3][CH3:2]
bonds: broken P1–C2, Si3–H4; formed P1–Si3, C2–H4
barrier: 96.6 ± 2.1 kcal/mol
reaction energy: -10.1 ± 0.5 kcal/mol